Calculated reactions, lowest barriers found (gas phase, electronic energies; products apart, ions in contact; closed-shell steps only; from a machine-learned potential, ±3 kJ/mol)

**COC(/C=C(\[SiH3])NN)=C(\C)O**
- CO/C(=C/C([SiH3])NN)C(C)=O: activation energy 110 kJ/mol; energy change -14 kJ/mol
- CO/C(C/C([SiH3])=N/N)=C(\C)O: activation energy 241 kJ/mol; energy change -25 kJ/mol
- C=O.CC(O)=C=CC([SiH3])NN: activation energy 280 kJ/mol; energy change 137 kJ/mol
- CC(O)=C=CC(=[SiH2])NN.CO: activation energy 298 kJ/mol; energy change 198 kJ/mol

---

**C[C@@H](O)[C@@](C=N)(N=N)NO**
- CC(O)C(=[NH2+])C=N.N#N.[OH-]: activation energy 75 kJ/mol; energy change -140 kJ/mol
- C[C@@H](O)[C@]1(NO)CN1.N#N: activation energy 176 kJ/mol; energy change -177 kJ/mol

---

**COCOC1=[NH+]C(=O)C(C2CO2)=C1**
- COC/[O+]=C1\C=C(C2CO2)C(O)=N1: activation energy 245 kJ/mol; energy change 81 kJ/mol
- C=O.COC1=[NH+]C(=O)C(C2CO2)=C1: activation energy 269 kJ/mol; energy change 34 kJ/mol